Calculated barriers (gas phase, no zero-point energy; relative to separate molecules)

Start: C/C(Br)=C(/S)OCS
→ C=S.CC(Br)C(=O)S: barrier 29.8 ± 0.6 kcal/mol
→ CC(Br)=C=S.OCS: barrier 41.5 ± 0.6 kcal/mol
→ C/C(Br)=C(\O)S.C=S: barrier 46.8 ± 0.6 kcal/mol
→ CC(Br)(CS)C(=O)S: barrier 49.2 ± 2.1 kcal/mol
→ C/C(Br)=C(\[O-])S.C=[SH+]: barrier 51.2 ± 2.1 kcal/mol
→ Br.C=C=C(S)OCS: barrier 76.2 ± 0.6 kcal/mol

---

Start: CCS[C@]1(C)O[C@@]1(C)N
→ CCSC(C)(N)C(C)=O: barrier 18.7 ± 0.6 kcal/mol
→ CCSC(C)(O)C(C)=N: barrier 27.4 ± 0.7 kcal/mol
→ C=C(SCC)C(C)(N)O: barrier 50.8 ± 0.6 kcal/mol

---

Start: CN1CC(F)N1.O=C1[C@H]2[C@H](S)[C@@H]12
→ CN1C[C@H](F)N1C(=O)[C@@H]1C[C@H]1S: barrier 22.2 ± 0.8 kcal/mol
→ CN1C[C@H](F)N1[C@@]1(O)[C@H]2[C@H](S)[C@H]21: barrier 31.7 ± 0.9 kcal/mol